Computed reactions and their energies (gas phase, electronic energies; closed-shell steps only; machine-learned potential, ±0.6 kcal/mol)

NC(C(=O)[CH2:3]N)[CH:2]=[CH2:1] → N[C@H]1C(=O)[C@@H:3](N)[C@@H:2]1[CH3:1] (rearrangement): broken C3-H4; formed C1-H4, C2-C3; energy change -2 kcal/mol

NC(C(=O)C[NH2:3])[CH:2]=[CH2:1] → N[C@H]1C(=O)C[NH:3][C@@H:2]1[CH3:1] (rearrangement): broken N3-H4; formed C1-H4, C2-N3; energy change -14 kcal/mol

NC(C(=O)C[NH2:3])[CH:2]=[CH2:1] → NC1C(=O)C[NH:3][CH2:1][CH2:2]1 (rearrangement): broken N3-H4; formed C1-N3, C2-H4; energy change -14 kcal/mol

C=CC(N)C(=[O:1])[CH2:2]N → C=CC(N)/C([OH:1])=[CH:2]\N ([1,3] hydrogen shift): broken C2-H3; formed O1-H3; energy change 10 kcal/mol